Dissociation: 11 computed examples (gas phase, no zero-point energy; products in contact; closed-shell steps only)

reaction energy in kcal/mol
C=C1CCC(Br)(CF)N1>>C=C1CCC(CF)=[NH+]1.[Br-]  8.8 ± 0.7
N#CSCN>>C=[NH2+].N#C[S-]  22.8 ± 0.4
[CH2-]C(N)C#N>>C=CN.[C-]#N  -32.6 ± 0.3
[O-]C(O)/C=C\C(F)(F)F>>O=CO.[CH-]=CC(F)(F)F  22.2 ± 0.6
CSC(N)(N)C(Cl)=C(C)C>>CC(C)=C(Cl)C(N)=[NH2+].C[S-]  10.1 ± 0.7
C/C=C(\C)NC(N)S>>C/C=C(\C)NC=[NH2+].[SH-]  7.0 ± 0.6
NC1(Br)C=CC/C1=C(/O)CO>>[Br-].[NH2+]=C1C=CC/C1=C(/O)CO  -9.4 ± 0.8
C=CN(C)C(=C)/C=N/N>>C=C=CN=[NH2+].C=C[N-]C  72.4 ± 2.1
C[C@](N)(O)[C@H](N)Br>>CC(N)(O)C=[NH2+].[Br-]  12.8 ± 0.5
C=C(Br)ON(N)Cl>>C=C([O-])Br.[NH2+]=NCl  -2.8 ± 0.7
CC(C)(Br)NOCN>>CC(C)=[NH+]OCN.[Br-]  -2.1 ± 0.7